[1,3] hydrogen shift, calculated barrier and reaction energy (electronic energies, gas phase; closed-shell steps only)

(barrier, reaction energy; kcal/mol)
CC[C@@H](F)[C@@H](S)NC → CC[C@@H](F)[C@@H]([S-])[NH2+]C: 25.9 ± 0.6, +12.9 ± 0.6
CCOC(S)N(C)C → CCOC([S-])[NH+](C)C: 27.1 ± 0.6, +13.5 ± 0.6
C#CC(N)(S)CCC → C#CC([NH3+])([S-])CCC: 30.9 ± 0.6, +20.5 ± 0.6
C[SiH2]/C(C)=C(O)/N=C\N → C[SiH2]/C(C)=C(\[O-])NC=[NH2+]: 37.9 ± 0.6, +7.2 ± 0.6
O=CC(=C=S)CCl → O=C=C(C=S)CCl: 38.6 ± 0.5, -3.9 ± 0.5
C#CC(=C=NS)NC → C#C/C(=C/N=S)NC: 42.1 ± 0.6, -14.0 ± 2.1
NC(=S)OC(Cl)=C=S → N=C(S)OC(Cl)=C=S: 42.6 ± 0.6, +12.5 ± 0.6
CC(O)=C=C(CO)C(O)O → CC(=O)/C=C(/CO)C(O)O: 50.4 ± 0.4, -25.0 ± 0.4
COCC(=S)C(C)C → CO/C=C(/S)C(C)C: 54.1 ± 0.6, +1.1 ± 0.6
C=C1NC(C)COC1=C → C=C1OCC(C)N=C1C: 57.4 ± 0.6, -10.0 ± 0.6
CN[C@@H]1CO[C@H]1N=O → CNC1CO/C1=N/O: 59.8 ± 0.6, -19.1 ± 0.6
CCCC(=N)CS → CCC/C(N)=C\S: 61.8 ± 0.5, +1.5 ± 0.5
CC1=NCO[Si](C)(C)C1C → C=C1NCO[Si](C)(C)C1C: 63.6 ± 0.7, +4.0 ± 0.7
O=CC(=C=S)CCl → O=C/C(C=S)=C\Cl: 65.3 ± 0.5, +4.3 ± 0.5
CC(C)(N)C(F)S → CC(C)([NH3+])[C-](F)S: 65.5 ± 0.5, +60.4 ± 0.5
C=C=NC(C)C(=O)CC=C → C=C=NC(C)/C(O)=C\C=C: 65.5 ± 0.7, +4.0 ± 0.7
NC(CBr)P1CCSC1 → [NH3+]C([CH-]Br)P1CCSC1: 65.8 ± 0.6, +56.4 ± 0.6
C=CN/C(=C/Cl)CCO → C/C=N/C(=C/Cl)CCO: 66.3 ± 0.6, -3.0 ± 0.6
NCCN(N)C1(C(=O)Br)CO1 → NCC[NH+](N)C1(C(=O)Br)[CH-]O1: 67.6 ± 0.8, +56.3 ± 0.8
CCC/C(C)=C(/C)N → CCCC(C)C(C)=N: 67.8 ± 0.6, -3.4 ± 0.6
NCCC#C[SiH3] → NCCC=C=[SiH2]: 69.1 ± 0.4, +24.7 ± 0.4
CC(=S)C(=O)CC(Cl)C(C)=S → CC(=S)/C(O)=C\C(Cl)C(C)=S: 71.4 ± 0.8, +8.8 ± 0.8
CC(C=O)C([SiH3])=C=O → C/C(=C\O)C([SiH3])=C=O: 71.7 ± 0.6, +5.5 ± 0.6
CC(=O)N(C)OCN(C)N → CC(=O)N(C)O[CH-]N(C)[NH3+]: 75.8 ± 0.7, +73.6 ± 0.7
C=C(C)C1OP2NCC=C1O2 → C=C(C)C1=C2CCNP(O2)O1: 79.7 ± 2.1, -4.4 ± 0.8